Isomers by computed energy, kcal/mol (electronic energies, gas phase; best shapes found; machine-learned potential)

C=NC(=O)CNO  0.0
C=NO/C(O)=N\C  1.4 ± 0.5
[O-][NH+]1CN=C(O)C1  7.3 ± 0.5
C=NC1(O)CNO1  15.4 ± 0.5

CCCN1C=CC([SiH3])C1  0.0
CCCN1CC=C([SiH3])C1  1.5 ± 0.6
CCC[NH+]1CC=C([SiH2-])C1  54.9 ± 0.6

O=C(F)C1N=N1  0.0
O=CC1(F)N=N1  17.4 ± 0.4
F[C@@]12N=N[C@@H]1O2  60.9 ± 0.4
FC12C=NN1O2  72.1 ± 0.4

COC1=NCCC1(C)CF  0.0
C/C=N\C(OC)=C(\C)CF  27.9 ± 0.7
CO[C@@]12NC[C@@H]1[C@@]2(C)CF  47.4 ± 0.7

C=NC(=C=S)C=C=S  0.0
C=NC1=C=[S+]C([S-])=C1  8.4 ± 2.1
[S-]C1=CC2=NCC2=[S+]1  8.9 ± 2.1

CN1CC(=S)C(=O)C1(Cl)N=O  0.0
C=NSC(=C)C(=O)/C(Cl)=N\O  2.4 ± 0.8
C=C1SN(C)C(Cl)(N=O)C1=O  7.2 ± 0.8
C=NC(Cl)(N=O)C(=O)C(C)=S  10.7 ± 0.8

CC(=N)CPC(N)=O  0.0
CC(CPC#N)NO  50.1 ± 0.6
CC1CP=C(N)ON1  50.5 ± 0.6
CC1CPC(=N)ON1  52.4 ± 0.6
CC(CP=C=N)NO  68.3 ± 0.6

C=C/C(Br)=C(\N)CN  0.0
C/C=C(/Br)C(=N)CN  0.2 ± 0.6
CC1NC(CN)=C1Br  15.5 ± 0.6

N=C1[C@@H](N)CC[C@@H]1O  0.0
CCC(N)C(=N)C=O  9.0 ± 0.6
N=CC(N)CCC=O  10.8 ± 0.6

CN1[C]N(C)C2C=CC=C21  0.0
C#CCc1c[n+](C)[c-]n1C  7.0 ± 0.7
C#CCC1=C/C(=N\C)N1C  26.5 ± 0.7
C#C[C@@H]1[C@@H]2[C@H]1N(C)[C]N2C  32.7 ± 0.7